Loss of water, calculated (electronic energies, gas phase; products apart; closed-shell steps only; machine-learned potential)

barrier, reaction energy in eV
- OC(S)C1=COC1 → O.S=CC1=COC1: 1.71 ± 0.02, 0.14 ± 0.02
- CN/C(C)=C\C(O)OS → C/N=C(C)/C=C\OS.O: 1.77 ± 0.03, 0.89 ± 0.03
- CNC(N)(O)OC(C)(C)O → CNC(=N)OC(C)(C)O.O: 1.80 ± 0.03, 0.00 ± 0.03
- N/C(F)=C(\O)C(O)(P)CO → N/C(F)=C(\O)C(=P)CO.O: 2.29 ± 0.03, 0.39 ± 0.03
- CN[C@]1(O)CC[C@H](F)NC1 → C/N=C1/CCC(F)NC1.O: 2.41 ± 0.03, 0.56 ± 0.03
- CO[C@](C)(O)NS[C@](C)(F)Br → CO/C(C)=N\SC(C)(F)Br.O: 2.46 ± 0.03, 0.36 ± 0.03
- N[C@H]([SiH3])B[C@@H](O)CO → C=C(O)BC(N)[SiH3].O: 2.55 ± 0.02, 0.30 ± 0.02
- C/C(=N\O)[C@H]1CN[C@H]1O → C/C(=N\O)C1C=NC1.O: 2.63 ± 0.03, 0.69 ± 0.03
- CCN[C@](O)(Cl)[C@H](C)Br → CCN/C(Cl)=C(/C)Br.O: 2.71 ± 0.03, 0.84 ± 0.03
- CC/C=C(\O)NCC → CCC=C=NCC.O: 2.79 ± 0.02, 0.94 ± 0.02
- C=C[C@H](O)[C@H](C)[SiH3] → C=C/C=C(\C)[SiH3].O: 2.87 ± 0.02, 0.33 ± 0.02
- C/C(=C\O)CC(C)O → C/C=C\C(C)=C\O.O: 3.12 ± 0.02, 0.62 ± 0.01
- CO/C(N)=C(/C)CCO → C=C/C(C)=C(/N)OC.O: 3.18 ± 0.03, 0.36 ± 0.03
- N/C(=C\[C@H](O)CO)[Si@@H](O)F → C=C(O)/C=C(\N)[SiH](O)F.O: 3.22 ± 0.03, 0.20 ± 0.03
- CC(P)C1(O)CNC1 → CC(P)C1=CNC1.O: 3.27 ± 0.02, 0.74 ± 0.02